Isomers, calculated energies in kJ/mol (gas phase, electronic energies; best shapes found; machine-learned potential)

isomer,energy
CNC(=O)F,0
C=NC(O)F,119 ± 2
CN(F)C=O,271 ± 1
CN1OC1F,306 ± 1
C/[N+]([O-])=C\F,319 ± 1

---

isomer,energy
C[SiH2]N,0
NC[SiH3],147 ± 1
[NH3+]C[SiH2-],337 ± 1

---

isomer,energy
CB(C)OC(=O)C1=CNCC1,0
CB(C)C1(C(=O)O)C=NCC1,100 ± 3
C/C=N\C=C(/B(C)C)C(=O)O,158 ± 3
CB(C)C(=C=O)CC/N=C\O,182 ± 3
CB(C)[C@]12CC=N[C@H]1C2(O)O,240 ± 3

---

isomer,energy
CS/C=N/C(C=O)=C(/O)S,0
CS/C=[NH+]/C(C=O)=C(/O)[S-],1 ± 3
CSC/N=C(/C=O)C(O)=S,44 ± 3

---

isomer,energy
C=C=CCCC(=O)Cl,0
C=C=C1CCC(Cl)O1,38 ± 2
C=C[C-]1CCC(Cl)=[O+]1,146 ± 9

---

isomer,energy
O=CCC=O,0
O=C/C=C/O,0
OC1C=CO1,110 ± 1